Substituent effects on [R]C=NC with hydrogen chloride (addition), computed (electronic energies, gas phase; relative to separate molecules; lowest routes found)

R = methyl: C/C=N/C.Cl → CNC(C)Cl

barrier, reaction energy (eV)
- methyl  0.23 ± 0.02  -0.72 ± 0.02
- H  0.36 ± 0.01  -0.80 ± 0.01
- hydroxymethyl  0.45 ± 0.02  -0.63 ± 0.02
- methoxycarbonyl  0.48 ± 0.02  -0.75 ± 0.02
- acetyl  0.52 ± 0.02  -0.66 ± 0.02